Computed reactions, easiest found (gas phase, electronic energies; products apart)

reactant: O=C1CC1(S)CO
product: C=C(O)C(=S)CO
barrier: 71 ± 2 kJ/mol
reaction energy: -99 ± 2 kJ/mol

reactant: O=C1CC1(S)CO
product: C=O.OC1=C(S)C1
barrier: 216 ± 2 kJ/mol
reaction energy: 171 ± 2 kJ/mol

reactant: O=C1CC1(S)CO
product: CC1(S)COC1=O
barrier: 218 ± 2 kJ/mol
reaction energy: -151 ± 2 kJ/mol

reactant: O=C1CC1(S)CO
product: CC1(CO)SC1=O
barrier: 233 ± 2 kJ/mol
reaction energy: -108 ± 2 kJ/mol

reactant: OC#CC(S)CS
product: C=S.OC=C=CS
barrier: 172 ± 2 kJ/mol
reaction energy: 79 ± 2 kJ/mol

reactant: OC#CC(S)CS
product: O[C][C@H]1SC[C@@H]1S
barrier: 187 ± 9 kJ/mol
reaction energy: 63 ± 2 kJ/mol

reactant: OC#CC(S)CS
product: O[C][C@H]1SC[C@H]1S
barrier: 192 ± 9 kJ/mol
reaction energy: 67 ± 2 kJ/mol

reactant: OC#CC(S)CS
product: O=C=C=CCS.S
barrier: 201 ± 2 kJ/mol
reaction energy: 11 ± 2 kJ/mol

reactant: OC#CC(S)CS
product: OC(S)=C=CCS
barrier: 226 ± 2 kJ/mol
reaction energy: -35 ± 2 kJ/mol

reactant: OC#CC(S)CS
product: C=S.OC#CCS
barrier: 338 ± 2 kJ/mol
reaction energy: 120 ± 2 kJ/mol

reactant: OC#CC(S)CS
product: CS.OC#CC=S
barrier: 341 ± 2 kJ/mol
reaction energy: 84 ± 2 kJ/mol